Calculated reaction energies (gas phase, no zero-point energy; reactants and products apart; closed-shell steps only; ±3 kJ/mol)

reactant: C[C@@]12C[C@]1(Br)[N:3]([NH:2][CH3:1])C2
product: C[C@@]12C[C@]1(Br)[NH:3]C2.[CH2:1]=[NH:2]
bonds: broken C1–H4, N2–N3; formed N3–H4
reaction energy: -5 kJ/mol

reactant: COB[C:2](O)=[CH2:1].ClC1C[NH:3]C1
product: COB[CH:2](O)[CH2:1][N:3]1CC(Cl)C1
bonds: broken N3–H4; formed C1–N3, C2–H4
reaction energy: -43 kJ/mol

reactant: C=C(O)[BH:1]OC.Cl[CH:2]1CN[CH2:3]1
product: C=C(O)[BH-:1](OC)[CH:2](Cl)C[NH+]=[CH2:3]
bonds: broken C2–C3; formed B1–C2
reaction energy: 79 kJ/mol

reactant: C[C@@H](C(S)=[C:1]=[O:2])[Si@@](O)(SN)[NH2:3]
product: C[C@H]1C(S)=[C:1]([OH:2])[NH:3][Si@]1(O)SN
bonds: broken N3–H4; formed C1–N3, O2–H4
reaction energy: -64 kJ/mol

reactant: C[C@H]([Si@](N)(SN)[OH:3])[C:1](S)=[C:2]=O
product: C[C@@H]1[Si@](N)(SN)[O:3][C:2](=O)[C@H:1]1S
bonds: broken O3–H4; formed C1–H4, C2–O3
reaction energy: -106 kJ/mol

reactant: C[C@H]([Si@@](O)(SN)[NH2:3])[C:1](S)=[C:2]=O
product: C[C@@H]1[Si@@](O)(SN)[NH:3][C:2](=O)[C@H:1]1S
bonds: broken N3–H4; formed C1–H4, C2–N3
reaction energy: -138 kJ/mol

reactant: C[C@@H](C([SH:1])=[C:2]=O)[Si@@](N)(O)SN
product: C[C@@H](C(=[S:1])[CH:2]=O)[Si@@](N)(O)SN
bonds: broken S1–H3; formed C2–H3
reaction energy: -35 kJ/mol

reactant: C[C@@H:1](C(S)=C=O)[Si@:2](N)(SN)[OH:3]
product: C[CH2:1]C(S)=C=O.NS[Si:2](N)=[O:3]
bonds: broken C1–Si2, O3–H4; formed C1–H4
reaction energy: 145 kJ/mol

reactant: C[N:5]1N[CH:4]1N=[CH2:3].O=C=[C:2]=[CH2:1]
product: C[N:5]1N[CH:4]=N[CH2:3][C:2](=C=O)[CH2:1]1
bonds: broken C4–N5; formed C1–N5, C2–C3
reaction energy: -258 kJ/mol

reactant: C=NC1N(C)[NH:2]1.O=C=C=[CH2:1]
product: C=NC1N(C)[NH+:2]1[CH2:1]C#C[O-]
bonds: formed C1–N2
reaction energy: 38 kJ/mol

reactant: C/C=C/[P:1](C)[C:2](CC)(CO)[SH:3]
product: C/C=C/[PH:1]C.CC[C:2](CO)=[S:3]
bonds: broken P1–C2, S3–H4; formed P1–H4
reaction energy: 95 kJ/mol

reactant: C/C=C/P(C)[C:1](CO)([SH:2])[CH2:3]C
product: C/C=C/P(C)[C:1](CO)=[S:2].C[CH3:3]
bonds: broken C1–C3, S2–H4; formed C3–H4
reaction energy: 81 kJ/mol

reactant: CCCSN(C)[SiH2:1]C(C)(N)[NH2:2]
product: CCCSN(C)[SiH-:1]C(C)(N)[NH3+:2]
bonds: broken Si1–H3; formed N2–H3
reaction energy: 170 kJ/mol

reactant: CCCSN(C)[SiH2][C:1](C)([NH2:2])[NH2:3]
product: CCCSN(C)[SiH2][C:1](C)=[NH:3].[NH3:2]
bonds: broken C1–N2, N3–H4; formed N2–H4
reaction energy: 48 kJ/mol

reactant: CCC[S:1][N:2]([SiH2]C(C)(N)N)[CH3:3]
product: CC(N)(N)[SiH2][N:2]=[CH2:3].CCC[SH:1]
bonds: broken S1–N2, C3–H4; formed S1–H4
reaction energy: 69 kJ/mol

reactant: CCCS[N:1](C)[SiH2:2]C(C)(N)N
product: CCCS[NH+:1](C)[SiH-:2]C(C)(N)N
bonds: broken Si2–H3; formed N1–H3
reaction energy: 148 kJ/mol

reactant: O=C(Br)[C@@:1]12C[C@@H](C[NH:2]1)C[O:3]2
product: O=C(Br)[C:1]1=[N:2]CC(C[OH:3])C1
bonds: broken C1–O3, N2–H4; formed O3–H4
reaction energy: -5 kJ/mol

reactant: O=[C:1]([Br:2])[C@:3]12NC[C@H](CO1)[CH2:4]2
product: O=[C:1]1[C@@:3]2([Br:2])NC[C@H](CO2)[CH2:4]1
bonds: broken C1–Br2, C3–C4; formed C1–C4, Br2–C3
reaction energy: 12 kJ/mol

reactant: O=C(Br)[C@]12C[C@H:1](CO1)[CH2:2][NH:3]2
product: O=C(Br)C1([N:3]=[CH2:2])C[CH2:1]CO1
bonds: broken C1–C2, N3–H4; formed C1–H4
reaction energy: 34 kJ/mol

reactant: NOC([C:2](O)=[CH2:1])[SH:3]
product: NO[C@@H]1[C@@:2](O)([CH3:1])[S:3]1
bonds: broken S3–H4; formed C1–H4, C2–S3
reaction energy: -20 kJ/mol

reactant: OC(=[CH2:1])[CH:2](S)[O:3][NH2:4]
product: O/C([CH3:1])=[CH:2]\S.[O:3]=[NH:4]
bonds: broken C2–O3, N4–H5; formed C1–H5
reaction energy: 78 kJ/mol

reactant: C=C(O)[CH:1]([SH:2])[O:3]N
product: C=C(O)[CH:1]=[S:2].N[OH:3]
bonds: broken C1–O3, S2–H4; formed O3–H4
reaction energy: 33 kJ/mol

reactant: NO[CH:2](C(O)=[CH2:1])[SH:3]
product: NO/[CH:2]=C(\O)[CH2:1][SH:3]
bonds: broken C2–S3; formed C1–S3
reaction energy: 9 kJ/mol

reactant: NOC(S)C(=[CH2:1])[OH:2]
product: NOC(S)C([CH3:1])=[O:2]
bonds: broken O2–H3; formed C1–H3
reaction energy: -43 kJ/mol

reactant: C[N:1]1C=[C:2]=CC[CH2:3][C:4]1(C)C
product: C/[N:1]=C/[CH:2]=C/C[CH:3]=[C:4](C)C
bonds: broken N1–C4, C3–H5; formed C2–H5
reaction energy: -97 kJ/mol

reactant: CN1C=[C:1]=[CH:2]CCC1(C)[CH3:3]
product: CN1C=[CH:1][C@H:2]2CC[C@]1(C)[CH2:3]2
bonds: broken C3–H4; formed C1–H4, C2–C3
reaction energy: -191 kJ/mol

reactant: CCCN[CH:1](N[SH:3])[OH:2]
product: CCCN/[CH:1]=[NH+]/[S-:3].[OH2:2]
bonds: broken C1–O2, S3–H4; formed O2–H4
reaction energy: 51 kJ/mol

reactant: CCC[NH:1][CH:2](NS)[OH:3]
product: CCC[NH2:1].SN[CH:2]=[O:3]
bonds: broken N1–C2, O3–H4; formed N1–H4
reaction energy: 23 kJ/mol

reactant: CCCN[CH:1]([OH:2])[NH:3]S
product: CCCN/[CH:1]=[N:3]\S.[OH2:2]
bonds: broken C1–O2, N3–H4; formed O2–H4
reaction energy: 33 kJ/mol

reactant: CCCN[CH:1]([OH:2])[NH:3]S
product: CCCN/[CH:1]=[N:3]/S.[OH2:2]
bonds: broken C1–O2, N3–H4; formed O2–H4
reaction energy: 17 kJ/mol

reactant: CCC[NH:1][CH:2](NS)[OH:3]
product: CCC/[N:1]=[CH:2]/NS.[OH2:3]
bonds: broken N1–H4, C2–O3; formed O3–H4
reaction energy: 30 kJ/mol

reactant: CO[C:1]#C[N:2](C(C)C)[CH2:3][NH2:4]
product: CO[CH:1]=C=[N:2]C(C)C.[CH2:3]=[NH:4]
bonds: broken N2–C3, N4–H5; formed C1–H5
reaction energy: 10 kJ/mol

reactant: C=C[C@@](C)(N)[C@H:1]([CH3:2])[Br:3]
product: C=CC(C)(N)[CH:1]=[CH2:2].[BrH:3]
bonds: broken C1–Br3, C2–H4; formed Br3–H4
reaction energy: 101 kJ/mol

reactant: C=C[C@@](C)([NH2:1])[C@H:2](C)Br
product: C=CC(C)([NH3+:1])[C-:2](C)Br
bonds: broken C2–H3; formed N1–H3
reaction energy: 263 kJ/mol

reactant: C[C@@](N)([CH:2]=[CH2:1])[C@H:3](C)Br
product: C[C@@]1(N)[C@H:2]([CH3:1])[C@@:3]1(C)Br
bonds: broken C3–H4; formed C1–H4, C2–C3
reaction energy: 26 kJ/mol

reactant: C[C@H](Br)[C@](N)([CH:2]=[CH2:1])[CH3:3]
product: C[C@H](Br)[C@]1(N)[C@@H:2]([CH3:1])[CH2:3]1
bonds: broken C3–H4; formed C1–H4, C2–C3
reaction energy: 14 kJ/mol

reactant: C=[CH:1][C@:2](C)([C@H](C)Br)[NH2:3]
product: C=[CH2:1].CC(Br)[C:2](C)=[NH:3]
bonds: broken C1–C2, N3–H4; formed C1–H4
reaction energy: 79 kJ/mol